Calculated reaction path (gas phase, no zero-point energy; machine-learned potential, ±2 kJ/mol)

C[Si@@H]1SCC[C@@]1(N)C=S → C[Si@@H]1SCC[C@@]1([NH3+])[C-]=S ([1,3] hydrogen shift)

Reactant (Å):
C -2.19 1.49 0.42
Si -0.84 0.78 -0.63
S -1.39 -1.04 -1.59
C 0.21 -1.88 -1.24
C 1.26 -0.89 -0.73
C 0.65 0.04 0.33
N 0.13 -0.64 1.52
C 1.53 1.15 0.75
S 2.78 1.79 -0.06
H -3.06 1.74 -0.18
H -2.49 0.78 1.19
H -1.84 2.40 0.91
H -0.33 1.78 -1.58
H 0.01 -2.66 -0.50
H 0.54 -2.36 -2.16
H 2.10 -1.43 -0.30
H 1.64 -0.30 -1.56
H 0.85 -1.22 1.93
H -0.64 -1.24 1.29
H 1.24 1.57 1.72

Transition state (Å), 256 kJ/mol above it:
C -2.19 1.41 0.33
Si -0.81 0.79 -0.75
S -1.26 -1.05 -1.73
C 0.28 -1.89 -1.20
C 1.32 -0.88 -0.70
C 0.69 0.16 0.22
N 0.31 -0.43 1.57
C 1.61 1.26 0.75
S 2.52 2.15 -0.25
H -3.04 1.71 -0.29
H -2.56 0.66 1.03
H -1.87 2.29 0.89
H -0.37 1.84 -1.68
H 0.02 -2.61 -0.42
H 0.66 -2.45 -2.05
H 2.14 -1.40 -0.19
H 1.75 -0.33 -1.53
H 0.74 -1.33 1.75
H -0.68 -0.48 1.78
H 0.90 0.45 2.04

Product (Å), at 249 kJ/mol:
C -2.07 1.67 0.30
Si -0.75 0.82 -0.70
S -1.40 -1.10 -1.38
C 0.28 -1.87 -1.22
C 1.32 -0.88 -0.68
C 0.72 0.14 0.28
N 0.20 -0.60 1.52
C 1.55 1.24 0.87
S 2.54 2.05 -0.16
H -2.91 1.95 -0.33
H -2.45 1.04 1.10
H -1.66 2.58 0.74
H -0.23 1.68 -1.77
H 0.15 -2.72 -0.55
H 0.57 -2.25 -2.19
H 2.15 -1.42 -0.21
H 1.76 -0.29 -1.49
H 0.89 -1.29 1.82
H -0.70 -1.06 1.39
H 0.20 0.16 2.22

Changing bonds at start, saddle and product (Å; atoms numbered as listed): C8-H20 1.09, 1.68, 2.19; N7-H20 2.48, 1.16, 1.03


N/N=C\SS → [S-]/C=N\[NH2+]S ([1,4] shift of a group)

Reactant (Å):
N 0.11 -1.00 1.19
N -1.02 -0.65 0.53
C -1.00 0.39 -0.22
S 0.36 1.52 -0.37
S 1.73 0.42 -1.44
H 0.75 -0.23 1.38
H -0.12 -1.56 1.99
H -1.90 0.61 -0.78
H 1.32 0.79 -2.66

Transition state (Å), 161 kJ/mol above it:
N 0.18 -0.63 0.82
N -1.08 -0.52 0.44
C -1.30 0.61 -0.24
S -0.11 1.72 -0.60
S 1.70 -0.76 -1.00
H 0.69 0.23 1.04
H 0.39 -1.47 1.34
H -2.31 0.71 -0.62
H 2.05 0.40 -1.55

Product (Å), at 94 kJ/mol:
N 0.43 -0.63 0.57
N -0.96 -0.54 0.21
C -1.18 0.67 -0.27
S -0.05 1.91 -0.46
S 1.52 -1.14 -0.74
H 0.74 0.36 0.80
H 0.53 -1.28 1.34
H -2.21 0.82 -0.55
H 1.40 0.10 -1.27

Bond lengths, start to saddle to product (Å; atoms in order): S4-S5 2.06, 3.10, 3.44; N1-S5 3.41, 2.37, 1.78